Lowest calculated barriers found (electronic energies, gas phase; products apart; machine-learned potential, ±0.6 kcal/mol)

reaction, barrier, reaction energy (kcal/mol)
C/C=C(/O)OCNC>>C=NC.CCC(=O)O,21.1,-14.4
C/C=C(/O)OCNC>>CC=C=O.CNCO,42.8,13.5